Easiest reactions found, calculated (gas phase, no zero-point energy; products apart; closed-shell steps only)

Reactant: C#C[C@H]1CCN(N)[C@@H](C)N1
Product: C#C[C@H]1CC=N[C@@H](C)N1.N
Barrier: 351 ± 3 kJ/mol
Reaction energy: -43 ± 3 kJ/mol

Reactant: C=C(CO)N(C)N
Product: C/C(CO)=[N+](/C)[NH-]
Barrier: 163 ± 2 kJ/mol
Reaction energy: 43 ± 2 kJ/mol

Reactant: C=C(CO)N(C)N
Product: C=NC(=C)CO.N
Barrier: 308 ± 2 kJ/mol
Reaction energy: -29 ± 2 kJ/mol

Reactant: C=C(CO)N(C)N
Product: C=C([CH-]O)[NH+](C)N
Barrier: 309 ± 2 kJ/mol
Reaction energy: 237 ± 2 kJ/mol

Reactant: C=C(CO)N(C)N
Product: C=C(COC)NN
Barrier: 361 ± 2 kJ/mol
Reaction energy: 27 ± 2 kJ/mol

Reactant: C=C(CO)N(C)N
Product: C=CN(C)N.C=O
Barrier: 422 ± 2 kJ/mol
Reaction energy: 84 ± 2 kJ/mol

Reactant: O[C@H]1C[C@@H]1OBr
Product: O=CCC(O)Br
Barrier: 62 ± 9 kJ/mol
Reaction energy: -236 ± 2 kJ/mol

Reactant: O[C@H]1C[C@@H]1OBr
Product: O[C@H](Br)[C@@H]1CO1
Barrier: 173 ± 2 kJ/mol
Reaction energy: -131 ± 2 kJ/mol

Reactant: O[C@H]1C[C@@H]1OBr
Product: O[C@@H]1O[C@H]1CBr
Barrier: 197 ± 2 kJ/mol
Reaction energy: -152 ± 2 kJ/mol

Reactant: CC#CC/C=C(\F)CCl
Product: C/C=C1\CC1/C(F)=C\Cl
Barrier: 239 ± 3 kJ/mol
Reaction energy: 30 ± 3 kJ/mol

Reactant: CC#CC/C=C(\F)CCl
Product: C=C=C1C[C@H]1[C@H](F)CCl
Barrier: 258 ± 3 kJ/mol
Reaction energy: 71 ± 3 kJ/mol

Reactant: CC#CC/C=C(\F)CCl
Product: CC1=CC1/C=C(\F)CCl
Barrier: 313 ± 3 kJ/mol
Reaction energy: 70 ± 3 kJ/mol

Reactant: CC#CC/C=C(\F)CCl
Product: CC#CCC=C=CCl.F
Barrier: 318 ± 3 kJ/mol
Reaction energy: 116 ± 3 kJ/mol

Reactant: CC#CC/C=C(\F)CCl
Product: C#CC.C=C/C(F)=C\Cl
Barrier: 353 ± 3 kJ/mol
Reaction energy: 107 ± 3 kJ/mol